Isomers by computed energy, kcal/mol (gas phase, no zero-point energy; best shapes found)

| isomer | energy |
|---|---|
| COC(=O)C(=O)[SiH2]C | 0.0 |
| CO[SiH2]CC(O)=C=O | 5.0 ± 0.6 |
| COC(=O)C1(O)C[SiH2]1 | 19.3 ± 0.6 |
| CO[C@@]1(O)[Si@@H]2C[C@@]21O | 48.8 ± 0.6 |
| COC(=O)C(=[OH+])C[SiH2-] | 53.7 ± 0.6 |
| COC(=O)C1([OH2+])C[SiH-]1 | 67.2 ± 0.6 |

| isomer | energy |
|---|---|
| C/C(O)=C/C=N | 0.0 |
| C=N/C=C(/C)O | 13.2 ± 0.4 |
| CC(=O)C1CN1 | 17.6 ± 0.4 |
| C=[NH+]/C=C(/C)[O-] | 23.8 ± 0.4 |
| C=C(O)C1CN1 | 28.7 ± 0.4 |
| C=[NH+]/C=C(\C)[O-] | 31.4 ± 0.4 |
| C/C(O)=C1/CN1 | 42.6 ± 0.4 |
| C[C@@]1(O)[C@@H]2CN21 | 44.3 ± 0.4 |
| C[C@]1(O)[C@@H]2N[C@@H]21 | 55.9 ± 0.4 |

| isomer | energy |
|---|---|
| CC(CO)(CCF)COC=S | 0.0 |
| C[C@@](CO)(CCF)[C@H](O)C=S | 1.9 ± 0.8 |
| C[C@@](CO)(CCF)[C@@H]1O[C@H]1S | 14.4 ± 0.8 |

| isomer | energy |
|---|---|
| CCC(=[OH+])CC#N | 0.0 |
| CC1(CC#[NH+])CO1 | 19.9 ± 0.5 |
| CC1(CC#N)C[OH+]1 | 20.9 ± 0.5 |
| C[C+](CO)CC#N | 25.7 ± 0.5 |
| CC1(O)CC#[N+]C1 | 39.3 ± 0.5 |

| isomer | energy |
|---|---|
| CC1CN[SiH2]CCO1 | 0.0 |
| C=CNCC(C)O[SiH3] | 8.5 ± 0.6 |
| C[C@@H]1CN[C@H]([SiH3])CO1 | 28.1 ± 0.6 |
| C=C([SiH3])NCC(C)O | 30.4 ± 0.6 |
| C/C=C/NC([SiH3])CO | 37.0 ± 0.6 |
| C=CCNC([SiH3])CO | 43.6 ± 0.6 |

| isomer | energy |
|---|---|
| CC(C)[C@@H]1COC(=O)[C@@H]1F | 0.0 |
| C=C(C(C)C)C(F)C(=O)O | 6.8 ± 0.7 |
| CC(C)=C1CC(O)(O)C1F | 27.4 ± 0.7 |
| C=C(C(F)=C(O)O)C(C)C | 28.1 ± 0.7 |

| isomer | energy |
|---|---|
| CC1NCO/C1=C(/N)N=O | 0.0 |
| C[C@@H]1NCO[C@H]1C(=N)N=O | 6.1 ± 2.1 |
| C=N[C@@H](C)[C@@H](O)C(=N)N=O | 13.6 ± 2.1 |
| CC1[NH2+]CO/C1=C(/[NH-])N=O | 62.9 ± 2.1 |

| isomer | energy |
|---|---|
| CCC1CNCSC1 | 0.0 |
| CC[C@@H]1CNC[C@H]1S | 3.8 ± 0.6 |
| CCC1CSN(C)C1 | 14.6 ± 0.6 |
| C=NCC(CC)CS | 15.6 ± 0.6 |

| isomer | energy |
|---|---|
| O/C=C/C=C(\F)C=C=CP | 0.0 |
| O/C=C\C=C(\F)C=C=CP | 0.6 ± 0.7 |
| C=CC(F)(C=O)C=C=CP | 3.3 ± 0.7 |
| O[C@@H]1C=C[C@@]1(F)C=C=CP | 14.2 ± 0.7 |

| isomer | energy |
|---|---|
| CC(O)N(CF)CNO | 0.0 |
| CC(NCO)N(O)CF | 4.4 ± 0.6 |
| CC(CNO)N(O)CF | 35.2 ± 0.6 |